Loss of water: 6 computed examples (gas phase, no zero-point energy; reactants and products apart; closed-shell steps only; ±0.6 kcal/mol)

barrier, reaction energy in kcal/mol
C/N=N\CC(=O)NCO | C=NC(=O)C/N=N\C.O | 61 | 29
NCC1CO1.O=CO | NCC1CO1.O.[C-]#[O+] | 62 | 9
O=CC1(CCO)CC1 | C=CC1(C=O)CC1.O | 68 | 13
CC[C@H]([SiH3])[C@H](O)Br | CC/C([SiH3])=C/Br.O | 74 | 15
CCC(C)(N)/C=C/O | C#CC(C)(N)CC.O | 82 | 25
C=C(C)/C(Cl)=C(\O)CN | C=C(C)C(Cl)=C=CN.O | 90 | 27